COS(=O)(=O)OCC(F)(F)F with 5 partners: lowest computed barriers found (gas phase, no zero-point energy; relative to separate molecules; products apart, ions in contact; closed-shell steps only; from a machine-learned potential, ±4 kJ/mol)

methylamine: C[NH2+]C.O=S(=O)([O-])OCC(F)(F)F, barrier 207 kJ/mol, ΔE -131 kJ/mol
1,3-butadiene: C/C=C\CCOS(=O)(=O)OCC(F)(F)F, barrier 255 kJ/mol, ΔE -100 kJ/mol
formonitrile oxide: CO/N=C\OS(=O)(=O)OCC(F)(F)F, barrier 159 kJ/mol, ΔE -84 kJ/mol
ammonia: COS(=O)(=O)O.NCC(F)(F)F, barrier 236 kJ/mol, ΔE -28 kJ/mol
methanol: COS(=O)(=O)OC.OCC(F)(F)F, barrier 255 kJ/mol, ΔE -26 kJ/mol